Easiest reactions found, calculated (gas phase, electronic energies; relative to separate molecules; products in contact; closed-shell steps only)

[N-]=[N+]=N[SiH3-]Cl
1. N#N.N=[SiH2-]Cl; Ea = 2.12 ± 0.02 eV; ΔE -1.89 ± 0.02 eV  (loss of nitrogen)
2. [N-]=[NH+]N=[SiH2-]Cl; Ea = 2.17 ± 0.02 eV; ΔE 1.50 ± 0.02 eV  ([1,3] hydrogen shift)

C=C1CC=C(CC)P1
1. CCC1=CCC2CP12; Ea = 2.12 ± 0.09 eV; ΔE -0.24 ± 0.02 eV
2. C=C1C[C@@H]2[C@@H](CC)P12; Ea = 2.20 ± 0.09 eV; ΔE 0.54 ± 0.02 eV
3. CCC1=CCC(C)=P1; Ea = 3.29 ± 0.09 eV; ΔE -0.38 ± 0.02 eV  ([1,3] hydrogen shift)
4. C/C=C1/P[C@@]2(C)C[C@@H]12; Ea = 3.35 ± 0.03 eV; ΔE 0.97 ± 0.02 eV

C=C1[C@@H](O)CCN[C@@H]1C
1. C=C[C@H](O)C(=C)[C@@H](C)N; Ea = 3.08 ± 0.03 eV; ΔE 0.74 ± 0.03 eV
2. C=CNCCC(O)C=C; Ea = 3.76 ± 0.09 eV; ΔE 0.79 ± 0.03 eV
3. C=CC(C)NCCC=O; Ea = 4.01 ± 0.03 eV; ΔE 0.59 ± 0.03 eV
4. C=N[C@H](C)C(=C)[C@H](C)O; Ea = 4.83 ± 0.03 eV; ΔE 0.75 ± 0.03 eV

CC#CN.CC(S)=C=C=O
1. C[C@]1(S)C(=C=O)[C@@]1(C)[C]N; Ea = 0.90 ± 0.03 eV; ΔE -0.13 ± 0.03 eV  ([2+1] cycloaddition)
2. CC1=C(N)C(C)(S)C#CO1; Ea = 2.11 ± 0.03 eV; ΔE 0.54 ± 0.03 eV  ([4+2] cycloaddition)